Substituent effects on [R]C(O)COP(=O)(O)O ([1,3] hydrogen shift), computed (electronic energies, gas phase; lowest routes found; from a machine-learned potential, ±0.8 kcal/mol)

R = 2-hydroxyethyl: O=P(O)(O)OCC(O)CCO → O=P([O-])(O)[OH+]CC(O)CCO

R,barrier / kcal/mol,reaction energy / kcal/mol
cyano,45.6,+33.8
methoxymethyl,45.7,+25.4
2-hydroxyethyl,47.0,+28.0
isopropyl,47.5,+27.0
chloro,47.5,+33.7